Calculated reactions, lowest barriers found (electronic energies, gas phase; reactants and products apart; closed-shell steps only; machine-learned potential)

reaction, barrier, reaction energy (eV)
B[C@@H]1C[C@@H](Br)SC1=C >> BCC1=CCC(Br)S1  0.11 ± 0.02  -0.08 ± 0.02
B[C@@H]1C[C@@H](Br)SC1=C >> B.C=C1C=CC(Br)S1  0.98 ± 0.02  +1.31 ± 0.02
B[C@@H]1C[C@@H](Br)SC1=C >> BCc1cccs1.Br  1.80 ± 0.02  -0.06 ± 0.03
B[C@@H]1C[C@@H](Br)SC1=C >> BC1C=CSC1=C.Br  1.82 ± 0.03  +0.78 ± 0.03
B[C@@H]1C[C@@H](Br)SC1=C >> BC(=C=C)CC(S)Br  2.73 ± 0.02  +1.15 ± 0.03
C/N=C(\COC)C(C)(C)O >> C=C(NC)C(C)(C)O.C=O  2.52 ± 0.03  +0.47 ± 0.03
C/N=C(\COC)C(C)(C)O >> C=C(C)/C(COC)=N/C.O  3.02 ± 0.03  +0.70 ± 0.03
C/N=C(\COC)C(C)(C)O >> C=NC(=C)C(C)(C)O.CO  3.05 ± 0.03  +0.70 ± 0.03
C/N=C(\COC)C(C)(C)O >> C.C/N=C(\COC)C(C)=O  3.89 ± 0.03  +0.42 ± 0.03
F.N#C/C=C/C(F)(F)F >> N=C(F)/C=C/C(F)(F)F  2.03 ± 0.03  -0.28 ± 0.03
F.N#C/C=C/C(F)(F)F >> N#CCC(F)C(F)(F)F  2.35 ± 0.03  -0.52 ± 0.03
CBC.N#C/C=C/CC(=O)O >> CB(C)/N=C\C=C\CC(=O)O  0.51 ± 0.03  -1.65 ± 0.03
CBC.N#C/C=C/CC(=O)O >> CB/N=C(C)\C=C\CC(=O)O  1.17 ± 0.03  -1.43 ± 0.03
CBC.N#C/C=C/CC(=O)O >> CB(C)N=C=CCCC(=O)O  1.32 ± 0.03  -1.49 ± 0.03
CBC.N#C/C=C/CC(=O)O >> CBCC(=N)/C=C/CC(=O)O  3.54 ± 0.09  -0.42 ± 0.03